Substituent effects on [R]CC(=O)Cl with dimethylamine, calculated (gas phase, electronic energies; reactants and products apart; lowest routes found; from a machine-learned potential, ±0.03 eV)

R = phenyl: CNC.O=C(Cl)Cc1ccccc1 → CN(C)C(=O)Cc1ccccc1.Cl

| R | barrier (eV) | reaction energy (eV) |
|---|---|---|
| trifluoromethoxy | -0.07 | -0.70 |
| 2-thienyl | -0.01 | -0.67 |
| phenyl | 0.00 | -0.65 |
| H | 0.02 | -0.60 |
| vinyl | 0.02 | -0.61 |
| cyclobutyl | 0.12 | -0.57 |
| carboxymethyl | 0.14 | -0.65 |
| difluoromethyl | 0.17 | -0.71 |
| isopropenyl | 0.23 | -0.62 |